Easiest reactions found, calculated (electronic energies, gas phase; products apart; closed-shell steps only; machine-learned potential)

**CC1=C[C@H](Cl)[C@@]1(C)O**
1. C/C(O)=C(C)\C=C\Cl; barrier 117 ± 2 kJ/mol; energy change -30 ± 2 kJ/mol  (ring opening)
2. C=C1C(C)=CC1Cl.O; barrier 298 ± 2 kJ/mol; energy change 70 ± 2 kJ/mol  (loss of water)
3. C[C@]12C[C@H](Cl)[C@@]1(C)O2; barrier 299 ± 2 kJ/mol; energy change 38 ± 2 kJ/mol
4. CC(=O)/C(C)=C\CCl; barrier 312 ± 2 kJ/mol; energy change -61 ± 2 kJ/mol
5. CC1=CC(Cl)=C1C.O; barrier 332 ± 2 kJ/mol; energy change 203 ± 2 kJ/mol  (loss of water)
6. C/C=C\C(Cl)C(C)=O; barrier 339 ± 9 kJ/mol; energy change -52 ± 2 kJ/mol

* * *

**CC(=N)NS**
1. C/C(N)=N\S; barrier 178 ± 1 kJ/mol; energy change -9 ± 1 kJ/mol  ([1,3] hydrogen shift)
2. C=C(N)NS; barrier 273 ± 2 kJ/mol; energy change 44 ± 1 kJ/mol  ([1,3] hydrogen shift)
3. C=C(N)[NH2+][S-]; barrier 322 ± 2 kJ/mol; energy change 100 ± 2 kJ/mol
4. C.N=C=NS; barrier 397 ± 2 kJ/mol; energy change 102 ± 2 kJ/mol  (loss of methane)

* * *

**C#C[Si@H](C=C=O)[C@H](C)N**
1. C#C[Si@]1(/C=C/[O-])[NH2+][C@H]1C; barrier 158 ± 3 kJ/mol; energy change 106 ± 3 kJ/mol
2. C#C[SiH](C=C)C=C=O.N; barrier 292 ± 3 kJ/mol; energy change 58 ± 3 kJ/mol  (loss of ammonia)
3. C=C1N[C@@H](C)[Si@H]1C=C=O; barrier 304 ± 3 kJ/mol; energy change -15 ± 3 kJ/mol
4. N[C@H]1CC=C[Si@@H]1C=C=O; barrier 346 ± 9 kJ/mol; energy change -85 ± 3 kJ/mol
5. C[C@@H]1NC=C[Si@@H]1C=C=O; barrier 357 ± 9 kJ/mol; energy change -106 ± 3 kJ/mol

* * *

**ONCSCCl**
1. C=S.C=[NH+][O-].Cl; barrier 155 ± 2 kJ/mol; energy change 179 ± 2 kJ/mol
2. C=NO.SCCl; barrier 225 ± 2 kJ/mol; energy change 55 ± 2 kJ/mol
3. C=S.ONCCl; barrier 236 ± 2 kJ/mol; energy change 100 ± 2 kJ/mol
4. N=CSCCl.O; barrier 254 ± 2 kJ/mol; energy change -109 ± 2 kJ/mol  (loss of water)
5. C=N.OSCCl; barrier 271 ± 9 kJ/mol; energy change -8 ± 2 kJ/mol
6. CSCCl.N=O; barrier 486 ± 2 kJ/mol; energy change 121 ± 2 kJ/mol

* * *

**CC1C(=N)CC1=C=O**
1. C=CC(=N)CC#CO; barrier 241 ± 2 kJ/mol; energy change 93 ± 2 kJ/mol
2. C[C@]12N[C@H]1CC2=C=O; barrier 286 ± 9 kJ/mol; energy change 76 ± 2 kJ/mol
3. CC(=C=O)C(C)C#N; barrier 339 ± 2 kJ/mol; energy change -95 ± 2 kJ/mol
4. CCC(=C=O)CC#N; barrier 344 ± 3 kJ/mol; energy change -90 ± 2 kJ/mol

* * *

**B[C@]1(C(=C)C)N[C@@H]1O**
1. [BH2-]=C(/[NH+]=C/O)C(=C)C; barrier 50 ± 2 kJ/mol; energy change -16 ± 2 kJ/mol  (ring opening)
2. [BH2-]=C(/[NH+]=C\O)C(=C)C; barrier 169 ± 2 kJ/mol; energy change -49 ± 2 kJ/mol  (ring opening)
3. [BH3-][N+]1=C(C(=C)C)C1O; barrier 193 ± 2 kJ/mol; energy change 30 ± 2 kJ/mol